Isomers by computed energy, eV (gas phase, no zero-point energy; best shapes found; ±0.02 eV)

isomer,energy
CSc1cc[nH]n1,0.00
CSc1ccn[nH]1,0.07
CSC(=N)C=C=N,1.02
CSC1C=CN=N1,1.26

---

isomer,energy
N#Cc1cc(B(O)O)[nH]n1,0.00
N#Cc1cc(B(O)O)n[nH]1,0.05
N#CC1=CC(B(O)O)N=N1,1.32

---

isomer,energy
CCC1(O)C(=S)CC(Cl)=C1C,0.00
C=C(Cl)/C(C)=C(\S)C(=O)CC,0.64
C=C(Cl)/C(C)=C1/SC1(O)CC,0.94
C=C(Cl)[C@@]1(C)C(=S)[C@]1(O)CC,1.85

---

isomer,energy
C#CCc1cc[nH]n1,0.00
C#CCc1ccn[nH]1,0.00
C#C/C=C1/C=CNN1,1.10
C#CCC1=CCN=N1,1.11
C=C1CC12C=CN=N2,1.27